Computed reactions, easiest found (gas phase, electronic energies; relative to separate molecules; closed-shell steps only; from a machine-learned potential, ±2 kJ/mol)

CCC1NOCC1=O

| product | barrier (kJ/mol) | reaction energy (kJ/mol) |
|---|---|---|
| CCC(=N)C(=O)CO | 302 | -138 |
| C/C=C/C(=O)CON | 323 | 48 |
| CCC1NOC=C1O | 348 | 56 |
| CC[C@H]1N2OC[C@]12O | 364 | 147 |


Br.O=CC1=CC1

| product | barrier (kJ/mol) | reaction energy (kJ/mol) |
|---|---|---|
| O/C=C1/CC1Br | 37 | -111 |
| OC(Br)C1=CC1 | 72 | -49 |
| C=CC(Br)C=O | 119 | -208 |
| O=C[C@H]1C[C@@H]1Br | 129 | -192 |